[R]c1ccccn1 with hydrogen chloride (addition): calculated barriers for 8 substituents R (gas phase, no zero-point energy; relative to separate molecules; lowest routes found; from a machine-learned potential, ±0.7 kcal/mol)

R = cyano: Cl.N#Cc1ccccn1 → N#C[C@@H]1C=C[C@@H](Cl)C=N1

| R | barrier (kcal/mol) | reaction energy (kcal/mol) |
|---|---|---|
| mercapto | 53.6 | +19.8 |
| cyano | 52.3 | +20.1 |
| 2-oxopropyl | 49.6 | +17.8 |
| dihydroxyboryl | 49.1 | +19.2 |
| methoxymethyl | 52.0 | +17.5 |
| chloro | 53.2 | +18.7 |
| silyl | 48.5 | +14.9 |
| fluoromethyl | 50.4 | +17.6 |